Isomers, calculated energies in eV (electronic energies, gas phase; best shapes found; machine-learned potential, ±0.02 eV)

| isomer | energy |
|---|---|
| Nc1cc(F)oc1Br | 0.00 |
| Nc1cc(Br)oc1F | 0.14 |
| NC(=C=O)/C=C(\F)Br | 0.89 |
| NC(=C=O)/C=C(/F)Br | 0.91 |
| NC1=CC(F)(Br)O[C]1 | 1.86 |